Calculated reactions, lowest barriers found (electronic energies, gas phase; relative to the pair in contact; products in contact; machine-learned potential)

F.[N-]=C=NCO
  [NH-]/C(F)=N/CO   ΔE 19.7 ± 0.4 kcal/mol   barrier 30.2 ± 0.4 kcal/mol
OB(O)/C=C/CCl.[Br-]
  OB(O)/C=C/CBr.[Cl-]   ΔE 5.4 ± 0.7 kcal/mol   barrier 22.7 ± 0.6 kcal/mol
  C=CC(Br)B(O)O.[Cl-]   ΔE 2.4 ± 0.6 kcal/mol   barrier 26.1 ± 0.6 kcal/mol
  [O-]B(O)C(Br)CCCl   ΔE 24.6 ± 0.6 kcal/mol   barrier 52.5 ± 0.6 kcal/mol
CC#[O+].FC(F)(F)/C=C/CCl
  CC(=O)F.F[C+](F)/C=C/CCl   ΔE 3.8 ± 0.8 kcal/mol   barrier 16.7 ± 0.8 kcal/mol
  CC(=[OH+])C(/C=C/Cl)C(F)(F)F   ΔE -5.2 ± 0.8 kcal/mol   barrier 22.8 ± 0.8 kcal/mol
  CC1=[O+][C@H](Cl)C[C@@H]1C(F)(F)F   ΔE -20.8 ± 0.8 kcal/mol   barrier 28.5 ± 0.8 kcal/mol
  C/C=[O+]/C(/C=C/Cl)C(F)(F)F   ΔE 8.5 ± 0.8 kcal/mol   barrier 34.1 ± 0.8 kcal/mol
N#Cc1ccc(/C=C\CCl)cc1.[CH2-]C#N
  N#CCC1C=C(/C=C\CCl)C=C[C-]1C#N   ΔE -9.1 ± 1.1 kcal/mol   barrier 9.5 ± 1.1 kcal/mol
  N#CCC1C=C(C#N)C=C[C-]1/C=C\CCl   ΔE -7.6 ± 1.1 kcal/mol   barrier 10.4 ± 1.1 kcal/mol
  CC#N.N#Cc1c[c-]c(/C=C\CCl)cc1   ΔE 11.6 ± 1.1 kcal/mol   barrier 17.9 ± 1.1 kcal/mol
  CC#N.N#Cc1[c-]cc(/C=C\CCl)cc1   ΔE 10.0 ± 1.1 kcal/mol   barrier 18.4 ± 1.1 kcal/mol
  CC#N.N#Cc1ccc(/C=[C-]\CCl)cc1   ΔE 14.4 ± 1.1 kcal/mol   barrier 20.5 ± 1.1 kcal/mol
ClC/C=C/C1CO1.[Cl-]
  C=C[C@H](Cl)[C@H]1CO1.[Cl-]   ΔE 1.3 ± 0.6 kcal/mol   barrier 23.6 ± 0.6 kcal/mol
  [O-]CC(Cl)/C=C/CCl   ΔE 19.1 ± 0.6 kcal/mol   barrier 26.2 ± 0.6 kcal/mol
  [O-]C/C=C/C(Cl)CCl   ΔE 26.4 ± 0.6 kcal/mol   barrier 31.4 ± 0.6 kcal/mol
  C=C=CC1CO1.Cl.[Cl-]   ΔE 13.3 ± 0.6 kcal/mol   barrier 37.8 ± 0.6 kcal/mol
C=[NH2+].CC/C=C/CCl
  C/C=C/C(CCl)[NH2+]C   ΔE -20.8 ± 0.6 kcal/mol   barrier 22.8 ± 0.6 kcal/mol
  CCC(/C=C\Cl)[NH2+]C   ΔE -19.0 ± 0.6 kcal/mol   barrier 27.9 ± 0.6 kcal/mol
  C=[NH+]C(CC)CCCl   ΔE -18.6 ± 0.6 kcal/mol   barrier 36.9 ± 0.6 kcal/mol
  C=[NH+]C(CCl)CCC   ΔE -16.1 ± 0.6 kcal/mol   barrier 39.7 ± 0.6 kcal/mol
C#C/C=C\CCl.C[O-]
  [CH-]=C(/C=C\CCl)OC   ΔE -7.6 ± 0.6 kcal/mol   barrier 7.5 ± 0.6 kcal/mol
C=CCCl.C[O-]
  C=C[CH-]Cl.CO   ΔE -1.4 ± 0.4 kcal/mol   barrier 2.3 ± 0.4 kcal/mol
  C=CCOC.[Cl-]   ΔE -46.2 ± 0.4 kcal/mol   barrier 3.9 ± 0.4 kcal/mol
  C=C=C.CO.[Cl-]   ΔE -22.6 ± 0.4 kcal/mol   barrier 4.1 ± 0.4 kcal/mol
  C=[C-]CCl.CO   ΔE 7.9 ± 0.4 kcal/mol   barrier 8.6 ± 0.4 kcal/mol
  CO.[CH-]=CCCl   ΔE 8.7 ± 0.4 kcal/mol   barrier 9.0 ± 0.4 kcal/mol